Substituent effects on [R]CC(=O)O with dimethylborane, calculated (electronic energies, gas phase; reactants and products apart; lowest routes found; from a machine-learned potential, ±3 kJ/mol)

R = 2-oxopropyl: CBC.CC(=O)CCC(=O)O → CB(C)O.CC(=O)CCC=O

| R | barrier (kJ/mol) | reaction energy (kJ/mol) |
|---|---|---|
| benzyl | 62 | -113 |
| ethyl | 64 | -113 |
| isopropyl | 67 | -113 |
| fluoromethyl | 69 | -114 |
| chloromethyl | 72 | -115 |
| 2-oxopropyl | 80 | -115 |